Easiest reactions found, calculated (gas phase, electronic energies; relative to separate molecules; closed-shell steps only; ±0.8 kcal/mol)

Reactant: CCCCSF.CN1CC1(C)F
Product: CCCCSN(C)C(C)(F)CF
Barrier: 70.4 kcal/mol
Reaction energy: -38.6 kcal/mol


Reactant: C/C=N/C=N/N.OC1=NCC=C1
Product: C[C@@H](N=C=NN)[C@@H]1CCN=C1O
Barrier: 37.9 kcal/mol
Reaction energy: -13.5 kcal/mol

Reactant: C/C=N/C=N/N.OC1=NCC=C1
Product: C=CN(/C=N/N)C1CN=C(O)C1
Barrier: 38.2 kcal/mol
Reaction energy: -13.9 kcal/mol